Ring closure (ring of 6): 4 computed examples (gas phase, electronic energies; closed-shell steps only)

(reaction energy, barrier; kJ/mol)
N=C1CC1(C=O)N=C=C=S>>O=CC12CC1=[NH+]C([S-])=C=N2  57 ± 9  104 ± 9
NOCOC(Cl)=C1CC1>>Cl[C-]1OCO[NH2+]C12CC2  186 ± 3  229 ± 3
C=C(Cl)OCON>>Cl[C-]1C[NH2+]OCO1  228 ± 2  261 ± 2
C#CN=C=C=CCC>>CCC1C#CN=C=C1  230 ± 3  276 ± 2